Easiest reactions found, calculated (gas phase, no zero-point energy; reactants and products apart; closed-shell steps only; machine-learned potential)

# NC(=O)CF.c1cc[nH]c1
* N[C@@]1(CF)O[C@H]2C=C[C@@H]1N2, ΔE 28 ± 1 kcal/mol, Ea = 44 ± 1 kcal/mol  ([4+2] cycloaddition)
* NC(O)(CF)n1cccc1, ΔE 3 ± 1 kcal/mol, Ea = 46 ± 1 kcal/mol  (addition)
* N=C(CF)OC1C=CNC1, ΔE 22 ± 1 kcal/mol, Ea = 49 ± 1 kcal/mol  (addition)
* N=C(CF)OC1CC=CN1, ΔE 19 ± 1 kcal/mol, Ea = 52 ± 1 kcal/mol  (addition)
* O=C(CF)NC1C=CNC1, ΔE 4 ± 1 kcal/mol, Ea = 59 ± 1 kcal/mol  (addition)
* O=C(CF)NC1CC=CN1, ΔE 4 ± 1 kcal/mol, Ea = 61 ± 1 kcal/mol  (addition)

# CC(C)CF.[SiH4]
* CC(C)C.F[SiH3], ΔE -50 ± 1 kcal/mol, Ea = 65 ± 1 kcal/mol
* CC(CF)C[SiH3].[H][H], ΔE 7 ± 1 kcal/mol, Ea = 80 ± 1 kcal/mol
* CC(C)([SiH3])CF.[H][H], ΔE 8 ± 1 kcal/mol, Ea = 81 ± 1 kcal/mol
* CC(C)C[SiH3].F, ΔE -17 ± 1 kcal/mol, Ea = 82 ± 1 kcal/mol
* CC(C)C(F)[SiH3].[H][H], ΔE 11 ± 1 kcal/mol, Ea = 85 ± 1 kcal/mol

# CC(=O)CCF.[SiH4]
* CC(CCF)O[SiH3], ΔE -37 ± 1 kcal/mol, Ea = 36 ± 1 kcal/mol  (addition)
* CCC(C)=O.F[SiH3], ΔE -51 ± 1 kcal/mol, Ea = 67 ± 1 kcal/mol

# CSCF.[SiH4]
* CSC.F[SiH3], ΔE -51 ± 1 kcal/mol, Ea = 49 ± 1 kcal/mol
* CSC(F)[SiH3].[H][H], ΔE 9 ± 1 kcal/mol, Ea = 81 ± 1 kcal/mol

# FCc1cccs1.[SiH4]
* FCC1([SiH3])C=CCS1, ΔE -10 ± 1 kcal/mol, Ea = 44 ± 1 kcal/mol  (addition)
* FC[C@@H]1C=C[C@@H]([SiH3])S1, ΔE -10 ± 1 kcal/mol, Ea = 45 ± 1 kcal/mol  (addition)
* FC([SiH3])c1cccs1.[H][H], ΔE 9 ± 1 kcal/mol, Ea = 80 ± 1 kcal/mol

# CP(C)CF.[SiH4]
* CP(CF)C[SiH3].[H][H], ΔE 5 ± 1 kcal/mol, Ea = 81 ± 1 kcal/mol
* CP(C)C(F)[SiH3].[H][H], ΔE 8 ± 1 kcal/mol, Ea = 83 ± 1 kcal/mol

# CN(C)CF.[SiH4]
* CN(C)C.F[SiH3], ΔE -43 ± 1 kcal/mol, Ea = 26 ± 1 kcal/mol
* C.CN([SiH3])CF, ΔE -26 ± 1 kcal/mol, Ea = 85 ± 1 kcal/mol
* CN(C)C(F)[SiH3].[H][H], ΔE 12 ± 1 kcal/mol, Ea = 91 ± 1 kcal/mol

# OB(O)CF.[SiH4]
* OBCF.O[SiH3], ΔE 12 ± 1 kcal/mol, Ea = 32 ± 1 kcal/mol
* OB(CF)O[SiH3].[H][H], ΔE -15 ± 1 kcal/mol, Ea = 45 ± 1 kcal/mol
* F.OB(O)C[SiH3], ΔE -22 ± 1 kcal/mol, Ea = 81 ± 1 kcal/mol
* OB(O)C(F)[SiH3].[H][H], ΔE 8 ± 1 kcal/mol, Ea = 83 ± 1 kcal/mol

# O=C(O)CCF.[SiH4]
* OC(CCF)O[SiH3], ΔE -24 ± 1 kcal/mol, Ea = 40 ± 1 kcal/mol  (addition)
* O=C(CCF)O[SiH3].[H][H], ΔE -15 ± 1 kcal/mol, Ea = 47 ± 1 kcal/mol
* O=CCCF.O[SiH3], ΔE -13 ± 1 kcal/mol, Ea = 49 ± 1 kcal/mol
* CCC(=O)O.F[SiH3], ΔE -52 ± 1 kcal/mol, Ea = 68 ± 1 kcal/mol

# FCC(F)F.[SiH4]
* CC(F)F.F[SiH3], ΔE -55 ± 1 kcal/mol, Ea = 69 ± 1 kcal/mol
* FCCF.F[SiH3], ΔE -43 ± 1 kcal/mol, Ea = 75 ± 1 kcal/mol
* FC(F)C(F)[SiH3].[H][H], ΔE 10 ± 1 kcal/mol, Ea = 83 ± 1 kcal/mol
* FCC(F)(F)[SiH3].[H][H], ΔE 12 ± 1 kcal/mol, Ea = 85 ± 1 kcal/mol
* F.FCC(F)[SiH3], ΔE -7 ± 1 kcal/mol, Ea = 95 ± 2 kcal/mol

# FCc1ccco1.[SiH4]
* FCC1([SiH3])C=CCO1, ΔE -6 ± 1 kcal/mol, Ea = 39 ± 1 kcal/mol  (addition)
* FC[C@@H]1C=C[C@@H]([SiH3])O1, ΔE -6 ± 1 kcal/mol, Ea = 39 ± 1 kcal/mol  (addition)
* Cc1ccco1.F[SiH3], ΔE -53 ± 1 kcal/mol, Ea = 52 ± 1 kcal/mol
* FC[C@@H]1OC=C[C@H]1[SiH3], ΔE -11 ± 1 kcal/mol, Ea = 66 ± 1 kcal/mol  (addition)
* FC([SiH3])c1ccco1.[H][H], ΔE 9 ± 1 kcal/mol, Ea = 81 ± 1 kcal/mol

# NCCF.[SiH4]
* FCCN[SiH3].[H][H], ΔE -6 ± 1 kcal/mol, Ea = 44 ± 1 kcal/mol
* CCN.F[SiH3], ΔE -50 ± 1 kcal/mol, Ea = 65 ± 1 kcal/mol
* NC([SiH3])CF.[H][H], ΔE 8 ± 1 kcal/mol, Ea = 83 ± 1 kcal/mol
* NCC(F)[SiH3].[H][H], ΔE 10 ± 1 kcal/mol, Ea = 84 ± 1 kcal/mol